Loss of water, calculated barrier (gas phase, electronic energies; closed-shell steps only; ±0.6 kcal/mol)

(barrier; kcal/mol)
CCCC(CN)C(=O)O>>CCCC(=C=O)CN.O  83.2
CC(C=O)P(C)O>>C=PC(C)C=O.O  66.9
C=C([SiH2]CC)C(C)O>>C=CC(=C)[SiH2]CC.O  67.8
CCC1(O)CCP1C>>CCC1=CCP1C.O  68.6
N/C=C1/OCCC(O)(O)C1=O>>N/C=C1/OCCC(=O)C1=O.O  48.6
C=C(F)CC(O)CC>>C=C(F)/C=C/CC.O  64.8
C=C(C)[C@@H](C)[C@]1(O)CS1>>C=C(C)/C(C)=C1\CS1.O  81.3
CCC1(C(=N)O)C=C1F>>CCC1(C#N)C=C1F.O  64.9
N/C=C1/OCCC(O)(O)C1=O>>N/C=C1/OCC=C(O)C1=O.O  68.6
CC[C@@](N)(O)C[C@@H](C)Br>>CCC(=N)CC(C)Br.O  51.9